Computed activation energies (electronic energies, gas phase; relative to separate molecules; closed-shell steps only; machine-learned potential)

reactant: O=C=NC#C[C@@:1]12[CH2:2][C@@H:3]1[PH:4]2
product: O=C=NC#C[C:1]([CH:3]=[CH2:2])=[PH:4]
bonds: broken C1–C2, C3–P4
barrier: 38.7 ± 2.1 kcal/mol

reactant: O=C=NC#C[C@:1]12[CH2:2][C@H:3]1[PH:4]2
product: O=C=NC#C[C:1](=[CH2:2])[CH:3]=[PH:4]
bonds: broken C1–P4, C2–C3
barrier: 46.2 ± 0.6 kcal/mol

reactant: O=C=NC#C[C@:1]12C[C@H:2]1[PH:3]2
product: O=C=NC#C[C:1]1=[C:2]([PH2:3])C1
bonds: broken C1–P3, C2–H4; formed P3–H4
barrier: 55.7 ± 0.7 kcal/mol

reactant: O=C=NC#C[C@:1]12C[C@H:2]1[PH:3]2
product: O=C=NC#C[CH:1]1C[C:2]1=[PH:3]
bonds: broken C1–P3, C2–H4; formed C1–H4
barrier: 62.8 ± 0.6 kcal/mol

reactant: O=C=NC#C[C@:1]12C[C@H:2]1[PH:3]2
product: O=C=NC#C[C:1]1=[P:3][CH2:2]C1
bonds: broken C1–C2, P3–H4; formed C2–H4
barrier: 87.3 ± 0.6 kcal/mol

reactant: N=C(Br)/C(=N/[CH2:2][Cl:3])[NH2:1]
product: N=C(Br)C(N=[CH2:2])=[NH:1].[ClH:3]
bonds: broken N1–H4, C2–Cl3; formed Cl3–H4
barrier: 23.4 ± 0.6 kcal/mol

reactant: N=C(Br)/C(=N/[CH2:2]Cl)[NH2:1]
product: N=C(Br)C(/N=[CH:2]\Cl)=[NH:1].[H:3][H:4]
bonds: broken N1–H3, C2–H4; formed H3–H4
barrier: 71.1 ± 0.6 kcal/mol

reactant: N/C(=N\CCl)[C:2](=[NH:1])[Br:3]
product: NC(=N\CCl)/[CH:2]=[N:1]\[Br:3]
bonds: broken N1–H4, C2–Br3; formed N1–Br3, C2–H4
barrier: 86.8 ± 0.6 kcal/mol

reactant: CO[C@:2](C)(/C=[CH:1]/C)[C@H:3](F)[CH3:4]
product: CO/[C:2](C)=C\[CH2:1]C.F[CH:3]=[CH2:4]
bonds: broken C2–C3, C4–H5; formed C1–H5
barrier: 63.4 ± 0.7 kcal/mol

reactant: C/C=C/[C@@](C)(OC)[C@@H:1]([CH3:2])[F:3]
product: C/C=C/C(C)(OC)[CH:1]=[CH2:2].[FH:3]
bonds: broken C1–F3, C2–H4; formed F3–H4
barrier: 64.1 ± 0.7 kcal/mol

reactant: C/C=C/[C@@:1]([C@@H](C)F)([CH3:2])[O:3]C
product: C/C=C/[C:1](C(C)F)=[CH2:2].C[OH:3]
bonds: broken C1–O3, C2–H4; formed O3–H4
barrier: 67.2 ± 0.7 kcal/mol

reactant: CO[C@@](C)([C@H](F)[CH3:3])/[CH:2]=[CH:1]/C
product: CO[C@@]1(C)[C@H](F)[CH2:3][C@H:1](C)[CH2:2]1
bonds: broken C3–H4; formed C1–C3, C2–H4
barrier: 102.9 ± 0.7 kcal/mol

reactant: COC1=CC#[PH:1]1.CONCC#[N:2]
product: CONC[C][NH:2][P:1]1#CC=C1OC
bonds: broken P1–H3; formed P1–N2, H3–N2
barrier: 61.8 ± 2.2 kcal/mol